Easiest reactions found, calculated (gas phase, no zero-point energy; reactants and products apart; closed-shell steps only; from a machine-learned potential)

Reactant: CCC1(OC)CN(C)CO1
Product: CCC(CN(C)C=O)OC
Barrier: 298 ± 3 kJ/mol
Reaction energy: -45 ± 3 kJ/mol

Reactant: CCC1(OC)CN(C)CO1
Product: CCCC1(O)CN(C)CO1
Barrier: 468 ± 9 kJ/mol
Reaction energy: -47 ± 3 kJ/mol

Reactant: CCC1(OC)CN(C)CO1
Product: CC.COC1=CN(C)CO1
Barrier: 481 ± 3 kJ/mol
Reaction energy: 123 ± 3 kJ/mol

Reactant: N#CC(O)(CO)C(F)(F)F
Product: C=O.N=C=C(O)C(F)(F)F
Barrier: 226 ± 3 kJ/mol
Reaction energy: 193 ± 3 kJ/mol

Reactant: N#CC(O)(CO)C(F)(F)F
Product: O=C(CO)C(F)(F)F.[C-]#[NH+]
Barrier: 328 ± 3 kJ/mol
Reaction energy: 126 ± 3 kJ/mol

Reactant: N#CC(O)(CO)C(F)(F)F
Product: N#C/C(=C/O)C(F)(F)F.O
Barrier: 338 ± 3 kJ/mol
Reaction energy: 27 ± 3 kJ/mol

Reactant: CC(=O)/C=C\C#N
Product: CC1=CC(C#N)O1
Barrier: 241 ± 2 kJ/mol
Reaction energy: 116 ± 2 kJ/mol

Reactant: CC(=O)/C=C\C#N
Product: CC(O)=C=CC#N
Barrier: 276 ± 2 kJ/mol
Reaction energy: 101 ± 2 kJ/mol

Reactant: CC(=O)/C=C\C#N
Product: N#CCC1CC1=O
Barrier: 342 ± 9 kJ/mol
Reaction energy: 107 ± 2 kJ/mol

Reactant: CC(=O)/C=C\C#N
Product: N=C=CC1CC1=O
Barrier: 356 ± 2 kJ/mol
Reaction energy: 213 ± 2 kJ/mol

Reactant: CC(=O)/C=C\C#N
Product: CC(=O)C=C=C=N
Barrier: 441 ± 2 kJ/mol
Reaction energy: 152 ± 2 kJ/mol

Reactant: Br.CC(=O)/C=C/[N+](=O)[O-]
Product: CC(=O)C(Br)/C=[N+](/[O-])O
Barrier: 57 ± 3 kJ/mol
Reaction energy: -24 ± 3 kJ/mol

Reactant: Br.CC(=O)/C=C/[N+](=O)[O-]
Product: CC(O)(Br)/C=C/[N+](=O)[O-]
Barrier: 81 ± 3 kJ/mol
Reaction energy: -41 ± 3 kJ/mol

Reactant: Br.CC(=O)/C=C/[N+](=O)[O-]
Product: CC(=O)C(Br)/C=[N+](\[O-])O
Barrier: 115 ± 3 kJ/mol
Reaction energy: -32 ± 3 kJ/mol

Reactant: Br.CC(=O)/C=C/[N+](=O)[O-]
Product: CC(=O)C(Br)C[N+](=O)[O-]
Barrier: 176 ± 3 kJ/mol
Reaction energy: -91 ± 3 kJ/mol

Reactant: Br.CC(=O)/C=C/[N+](=O)[O-]
Product: CC(=O)CC(Br)[N+](=O)[O-]
Barrier: 188 ± 3 kJ/mol
Reaction energy: -80 ± 3 kJ/mol

Reactant: C=CC(=C)OC.CC(=O)/C=C/C(F)F
Product: COC1=CC[C@H](C(F)F)[C@@H](C(C)=O)C1
Barrier: 75 ± 4 kJ/mol
Reaction energy: -191 ± 4 kJ/mol

Reactant: C=CC(=C)OC.CC(=O)/C=C/C(F)F
Product: COC1=CCOC(C)(/C=C/C(F)F)C1
Barrier: 106 ± 4 kJ/mol
Reaction energy: -88 ± 4 kJ/mol

Reactant: C=CC(=C)OC.CC(=O)/C=C/C(F)F
Product: C=C=C(CC(CC(C)=O)C(F)F)OC
Barrier: 134 ± 4 kJ/mol
Reaction energy: -42 ± 4 kJ/mol

Reactant: C=CC(=C)OC.CC(=O)/C=C/C(F)F
Product: C=C=C(CC(CC(F)F)C(C)=O)OC
Barrier: 186 ± 4 kJ/mol
Reaction energy: -39 ± 4 kJ/mol

Reactant: C=C(C)/C=C/C(C)=O.[SiH4]
Product: C=C(C)C/C=C(/C)O[SiH3]
Barrier: 118 ± 3 kJ/mol
Reaction energy: -145 ± 3 kJ/mol

Reactant: C=C(C)/C=C/C(C)=O.[SiH4]
Product: CC(=O)C([SiH3])C=C(C)C
Barrier: 141 ± 3 kJ/mol
Reaction energy: -112 ± 3 kJ/mol

Reactant: C[C@](N)(O[SiH3])[C@H](S)CO
Product: C=C(N)C(S)CO.O[SiH3]
Barrier: 193 ± 3 kJ/mol
Reaction energy: 75 ± 3 kJ/mol

Reactant: C[C@](N)(O[SiH3])[C@H](S)CO
Product: CC(=N)C(S)CO.O[SiH3]
Barrier: 195 ± 3 kJ/mol
Reaction energy: 61 ± 3 kJ/mol

Reactant: C[C@](N)(O[SiH3])[C@H](S)CO
Product: C=C(S)C(C)(N)O[SiH3].O
Barrier: 301 ± 3 kJ/mol
Reaction energy: 61 ± 3 kJ/mol

Reactant: C[C@](N)(O[SiH3])[C@H](S)CO
Product: CC(N)(/C=C/O)O[SiH3].S
Barrier: 310 ± 3 kJ/mol
Reaction energy: 87 ± 3 kJ/mol

Reactant: C[C@](N)(O[SiH3])[C@H](S)CO
Product: CC(N)(C=S)O[SiH3].CO
Barrier: 340 ± 3 kJ/mol
Reaction energy: 119 ± 3 kJ/mol

Reactant: C[C@](N)(O[SiH3])[C@H](S)CO
Product: C=O.CC(N)(CS)O[SiH3]
Barrier: 347 ± 3 kJ/mol
Reaction energy: 93 ± 3 kJ/mol

Reactant: C/C(S)=C1\NN=C1Cl
Product: CC(=S)C(=N)C(=N)Cl
Barrier: 129 ± 9 kJ/mol
Reaction energy: -142 ± 2 kJ/mol

Reactant: C/C(S)=C1\NN=C1Cl
Product: CC(S)=C=C(Cl)N=N
Barrier: 163 ± 2 kJ/mol
Reaction energy: 44 ± 2 kJ/mol

Reactant: C/C(S)=C1\NN=C1Cl
Product: C/C([S-])=C1\[NH+]=NC1Cl
Barrier: 216 ± 2 kJ/mol
Reaction energy: 59 ± 2 kJ/mol

Reactant: C/C(S)=C1\NN=C1Cl
Product: CC([S-])=C=[NH+]/N=C/Cl
Barrier: 246 ± 2 kJ/mol
Reaction energy: 86 ± 2 kJ/mol

Reactant: C/C(S)=C1\NN=C1Cl
Product: CC(=S)C1=C(Cl)NN1
Barrier: 293 ± 2 kJ/mol
Reaction energy: 2 ± 2 kJ/mol

Reactant: C/C(S)=C1\NN=C1Cl
Product: C.S=C=C1NN=C1Cl
Barrier: 430 ± 2 kJ/mol
Reaction energy: 126 ± 2 kJ/mol